Computed barriers and reaction energies (gas phase, no zero-point energy; reactants and products apart; closed-shell steps only; from a machine-learned potential)

COC(C)C[C:1]#C[OH:2]>>COC(C)C[CH:1]=C=[O:2]
broken O2–H3; formed C1–H3
activation energy 253 ± 1 kJ/mol, ΔE = -126 ± 1 kJ/mol

C[O:1][CH:2](CC#CO)[CH3:3]>>C[OH:1].OC#CC[CH:2]=[CH2:3]
broken O1–C2, C3–H4; formed O1–H4
activation energy 292 ± 1 kJ/mol, ΔE = 83 ± 1 kJ/mol

COC(C)[CH2:1]C#C[OH:2]>>COC(C)[CH:1]=C=C=[O:2].[H:3][H:4]
broken C1–H3, O2–H4; formed H3–H4
activation energy 343 ± 1 kJ/mol, ΔE = 80 ± 1 kJ/mol

C[CH:3]([O:2][CH3:1])[CH2:4]C#[C:5]O>>C[CH:3]=[O:2].O[C:5](=C=[CH2:4])[CH3:1]
broken C1–O2, C3–C4; formed C1–C5
activation energy 361 ± 1 kJ/mol, ΔE = -29 ± 2 kJ/mol

C[CH:3](CC#CO)[O:2][CH3:1]>>C[CH2:3]CC#CO.[CH2:1]=[O:2]
broken C1–H4, O2–C3; formed C3–H4
activation energy 375 ± 8 kJ/mol, ΔE = 47 ± 1 kJ/mol

* * *

CC(F)=C=C(O[NH2:1])O[CH:2]=S>>CC(F)=C=C1O[NH2+:1][CH:2]([S-])O1
formed N1–C2
activation energy 69 ± 3 kJ/mol, ΔE = 60 ± 3 kJ/mol

C[C:1](F)=C=[C:2](ON)[O:3]C=[S:4]>>C[C:1](F)(C#[C:2]ON)[S:4]C=[O:3]
broken C2–O3; formed C1–S4
activation energy 118 ± 3 kJ/mol, ΔE = -2 ± 3 kJ/mol

C[C:1](F)=C=[C:2](ON)[O:3][CH:4]=S>>C[CH:1](F)C#[C:2]ON.S=[C:4]=[O:3]
broken C2–O3, C4–H5; formed C1–H5
activation energy 176 ± 3 kJ/mol, ΔE = -64 ± 3 kJ/mol

CC(F)=C=[C:1]([O:2][NH2:3])[O:4]C=[S:5]>>C(=[O:4])[S:5][NH2:3].CC(F)=C=[C:1]=[O:2]
broken C1–O4, O2–N3; formed N3–S5
activation energy 204 ± 3 kJ/mol, ΔE = -175 ± 3 kJ/mol

C[C:1](F)=C=[C:2](OC=S)[O:3][NH2:4]>>C[CH:1](F)C#[C:2]OC=S.[O:3]=[NH:4]
broken C2–O3, N4–H5; formed C1–H5
activation energy 252 ± 3 kJ/mol, ΔE = 151 ± 3 kJ/mol

* * *

Cl[O:3][CH:2](OBr)[OH:1].S/N=N\C1CC1>>BrO[CH:2]=[O:1].Cl[OH:3].S/N=N\C1CC1
broken O1–H4, C2–O3; formed O3–H4
activation energy 86 ± 4 kJ/mol, ΔE = 12 ± 4 kJ/mol